Lowest calculated barriers found (gas phase, electronic energies; products in contact; ±3 kJ/mol)

product, barrier, reaction energy (kJ/mol)

C=C(CC[O-])c1ccncc1
C=C1CCOC2C=N[CH-]C=C12	65	+54  (ring closure (ring of 6))
[CH-]=C(CCO)c1ccncc1	68	+54  ([1,5] hydrogen shift)
C1=CC(=C2CCOC2)C=C[N-]1	69	-27  (ring closure (ring of 5))
[CH2-]/C(=C\CO)c1ccncc1	144	+13  ([1,3] hydrogen shift)
C=C1CCOC2C=C1C=C[N-]2	150	+146  (ring closure (ring of 7))
C=C.C=C([O-])c1ccncc1	170	-21  (loss of ethylene)